C=C/C=C/CCl with 5 partners: lowest calculated barriers found (electronic energies, gas phase; relative to the pair in contact; products in contact; ±2 kJ/mol)

| partner | products | barrier (kJ/mol) | reaction energy (kJ/mol) |
|---|---|---|---|
| methoxide | C=C[CH-]/C=C\Cl.CO | 2 | -42 |
| fluoride | C=C[CH-]/C=C\Cl.F | 17 | 13 |
| methanethiolate | C=C/C=C/CSC.[Cl-] | 19 | -121 |
| acetylium | CC1=[O+]C(CCl)C=CC1 | 24 | -133 |
| acetate | C=C/C=C/COC(C)=O.[Cl-] | 56 | -40 |